Calculated reactions, lowest barriers found (electronic energies, gas phase; products apart; ±0.7 kcal/mol)

# CO/C(=N\CN)C(C)(C)Cl
* C=C(C)/C(=N/CN)OC.Cl, barrier 54 kcal/mol, ΔE = +17 kcal/mol
* C.CC(C)(Cl)C(=O)/N=C/N, barrier 63 kcal/mol, ΔE = -20 kcal/mol
* C=O.CC(C)(Cl)/C=N/CN, barrier 83 kcal/mol, ΔE = +15 kcal/mol